Easiest reactions found, calculated (gas phase, no zero-point energy; machine-learned potential, ±2 kcal/mol)

reaction, barrier, reaction energy (kcal/mol)
CSC(=O)C(=O)N=O>>C[s+]1onc([O-])c1=O  33.7  +24.4
CSC(=O)C(=O)N=O>>C=[S+]C(=O)/C(O)=N\[O-]  53.8  +42.1
CSC(=O)C(=O)N=O>>COC(=S)C(=O)N=O  61.7  +13.0